Computed reactant, transition state and product (electronic energies, gas phase; ±0.6 kcal/mol)

B/C(C)=C/C(C)(C)C=C → BC(=C)[C@@H]1[C@H](C)C1(C)C

Start (Å)
B -0.8 2.5 -1.9
C -0.6 1.1 -1.3
C -0.8 -0.2 -2.1
C -0.1 1.1 0.0
C 0.2 -0.1 0.9
C 0.6 0.4 2.3
C -1.0 -1.0 1.1
C 1.4 -0.8 0.4
C 1.5 -2.1 0.1
H -0.6 3.4 -1.2
H -1.2 2.6 -3.0
H -0.6 0.0 -3.2
H -0.2 -1.0 -1.8
H -1.8 -0.5 -2.0
H -0.0 2.0 0.5
H 0.8 -0.4 3.0
H -0.2 1.0 2.7
H 1.5 1.1 2.2
H -1.9 -0.4 1.5
H -0.8 -1.8 1.8
H -1.3 -1.5 0.1
H 2.3 -0.2 0.2
H 2.4 -2.6 -0.3
H 0.7 -2.8 0.2

Saddle point (Å), 38 kcal/mol above the start
B -0.1 2.2 -2.1
C -0.4 0.9 -1.3
C -0.8 -0.3 -2.0
C -0.0 1.0 0.1
C -0.0 -0.1 1.1
C 0.3 0.5 2.5
C -1.2 -1.1 1.2
C 1.1 -0.5 0.4
C 1.1 -1.5 -0.6
H 0.2 3.2 -1.6
H -0.3 2.1 -3.3
H -0.9 -0.2 -3.0
H 0.3 -1.0 -1.6
H -1.5 -1.0 -1.5
H 0.4 1.9 0.4
H 0.5 -0.3 3.2
H -0.6 1.1 2.9
H 1.1 1.2 2.4
H -2.1 -0.5 1.6
H -1.0 -1.8 2.0
H -1.4 -1.6 0.3
H 2.1 0.0 0.5
H 2.0 -1.8 -1.1
H 0.5 -2.4 -0.4

Product (Å), +7 kcal/mol from the start
B -0.1 2.2 -2.1
C -0.4 0.9 -1.3
C -1.2 0.1 -1.9
C 0.3 0.8 -0.0
C -0.1 -0.2 1.1
C 0.1 0.4 2.5
C -1.3 -1.1 1.0
C 1.2 -0.4 0.3
C 1.3 -1.6 -0.6
H 0.6 3.1 -1.7
H -0.5 2.4 -3.2
H -1.6 0.3 -2.9
H 0.5 -1.7 -1.2
H -1.6 -0.8 -1.5
H 0.7 1.7 0.3
H 0.3 -0.3 3.2
H -0.8 1.0 2.8
H 0.9 1.1 2.5
H -2.2 -0.6 1.0
H -1.3 -1.7 2.0
H -1.2 -1.8 0.2
H 2.1 -0.1 0.9
H 2.2 -1.4 -1.3
H 1.5 -2.5 -0.0

Changing bonds at start, saddle and product (Å; atoms numbered as listed): C3-H13 1.09, 1.40, 2.59; C4-C8 2.47, 1.93, 1.53; C9-H13 2.74, 1.35, 1.09